Calculated reactions (gas phase, electronic energies; closed-shell steps only; ±0.6 kcal/mol)

From CC(ON)C1=[N+]2C[BH-]12
  CC1O[NH2+][BH-]2CN=C21   activation energy 7.5 kcal/mol  ([1,5] shift of a group)
  B=C(N=C)C(C)ON   activation energy 29.4 kcal/mol
From N=C1C=C(NO)N1
  N=C=CC(=N)NO   activation energy 21.1 kcal/mol  (ring opening)
  [NH-]C1=C/C(=N\O)[NH2+]1   activation energy 54.6 kcal/mol  ([1,3] hydrogen shift)
  NC1=C/C(=N\O)N1   activation energy 82.3 kcal/mol  ([1,5] hydrogen shift)
  N=C1CC(NO)=N1   activation energy 83.8 kcal/mol  ([1,3] hydrogen shift)
From CC1=CC(C(=O)F)CS1
  CC1=CC(=C=O)CS1.F   activation energy 61.9 kcal/mol  (loss of hydrogen fluoride)
  C=C(CC(C)=S)C(=O)F   activation energy 64.1 kcal/mol
  Cc1cccs1.F.[C-]#[O+]   activation energy 66.8 kcal/mol
  Cc1cccs1.O[C]F   activation energy 73.5 kcal/mol
  CC(=S)/C=C(\C)C(=O)F   activation energy 75.2 kcal/mol
  CC(=S)/C=C\CC(=O)F   activation energy 81.4 kcal/mol
  CC1=CC(F)C(=O)CS1   activation energy 100.0 kcal/mol
From CCOC(F)CC
  C/C=C/OCC.F   activation energy 53.8 kcal/mol  (loss of hydrogen fluoride)
  C/C=C\OCC.F   activation energy 54.0 kcal/mol  (loss of hydrogen fluoride)
  C=C.CCC(O)F   activation energy 70.1 kcal/mol  (loss of ethylene)
  CCC=O.CCF   activation energy 78.5 kcal/mol
  C/C=C\F.CCO   activation energy 81.4 kcal/mol  (loss of ethanol)
  C=C.CC.O=CF   activation energy 97.2 kcal/mol
  CCOCC(C)F   activation energy 119.0 kcal/mol
From C[SiH2]/C(Cl)=N/OCF
  C[SiH2]N([C]Cl)OCF   activation energy 36.1 kcal/mol  ([1,2] shift of a group)
  C[SiH2]Cl.[C-]#[N+]OCF   activation energy 42.2 kcal/mol
  C/[SiH]=C(\Cl)NOCF   activation energy 67.0 kcal/mol  ([1,3] hydrogen shift)
From C=C(C)CC(=N)NC=N
  C=C(C)CC#N.N=CN   activation energy 49.1 kcal/mol
  C=C(C)C/C(N)=N\C=N   activation energy 49.5 kcal/mol  ([1,3] hydrogen shift)
  CC1(C)CC(=N)N=CN1   activation energy 56.2 kcal/mol
  C=C(C)C.N=C=NC=N   activation energy 57.6 kcal/mol
  CC1CNC=NC(=N)C1   activation energy 62.9 kcal/mol
  CC1CN=C(NC=N)C1   activation energy 91.2 kcal/mol
From C=NSC(=O)CN
  O=C1CNCNS1   activation energy 43.0 kcal/mol
  C#N.NCC(O)=S   activation energy 46.8 kcal/mol  (loss of hydrogen cyanide)
  N/C=C1\OCNS1   activation energy 55.5 kcal/mol
  C/N=[S+]\C([O-])=C\N   activation energy 60.3 kcal/mol  ([1,5] hydrogen shift)
  NCC12OCN1S2   activation energy 62.6 kcal/mol
  C=NS.NC=C=O   activation energy 66.9 kcal/mol
  C=NS/C(O)=C\N   activation energy 70.9 kcal/mol  ([1,3] hydrogen shift)
From C/C=C/C(O)/C=C/N
  C/C=C/C=C\C=N.O   activation energy 64.9 kcal/mol  (loss of water)
  C/C=C/C(O)CC=N   activation energy 66.5 kcal/mol  ([1,3] hydrogen shift)
  C/C=C/C=O.C=CN   activation energy 67.7 kcal/mol
  C/C=C/C=C=CN.O   activation energy 77.1 kcal/mol  (loss of water)
  C#CC.NC/C=C\O   activation energy 78.9 kcal/mol
  C=CC.N/C=C/C=O   activation energy 83.8 kcal/mol  (loss of propene)